Easiest calculated reactions found for N#CCCCO, by partner (gas phase, no zero-point energy; relative to separate molecules; closed-shell steps only; from a machine-learned potential, ±2 kJ/mol)

barrier and reaction energy in kJ/mol
pyridine → OCCCC1=N[C@H]2C=C[C@@H]1C=N2   178   70
hydroxylamine → N=C(CCCO)ON   216   -37
silane → OCCC/C=N/[SiH3]   220   -82
methanol → COC(=N)CCCO   221   -48
phosphine → N=C(P)CCCO   230   -21
ammonia → N=C(N)CCCO   237   -39